Isomers by computed energy, kcal/mol (gas phase, electronic energies; best shapes found)

isomer,energy
CCC(C)(N)OC=O,0.0
C[C@]1(N)CC[C@H](O)O1,3.6 ± 0.6
CC(=N)CCC(O)O,9.1 ± 0.6
CC(N)(O)CCC=O,11.0 ± 0.6
C/C(N)=C\CC(O)O,15.3 ± 0.6
CC(N)(O)C/C=C\O,16.4 ± 0.6

isomer,energy
CON(C)n1cc(C)[nH]c1=O,0.0
CON(C)n1cc(C)nc1O,9.4 ± 0.8
CON(C)/N=C/C(C)N=C=O,13.8 ± 0.8
CON(C)N/C=C(/C)N=C=O,16.6 ± 0.8

isomer,energy
CC/C(C)=C1/N=CCC1=S,0.0
CC/C(C)=C1\N=CCC1=S,0.1 ± 0.7
C=C(CC)C(=C=S)/N=C\C,29.4 ± 0.7
CC/C(C)=C1\[C]SCC=N1,43.2 ± 0.7
C=C=NC(C)(C#CS)CC,50.3 ± 0.7
C=CN1C(=C=S)C1(C)CC,55.1 ± 0.7
C=C[N-]/C(C#[S+])=C(\C)CC,63.3 ± 0.7
C=C[N-]/C(C#[S+])=C(/C)CC,63.4 ± 0.8

isomer,energy
O=C1CCN=C1S,0.0
O=C1CC=NC1S,8.6 ± 0.5
OC1=CCN=C1S,9.5 ± 0.5
OC1=C(S)N=CC1,15.8 ± 0.5
OC1C=CN=C1S,18.0 ± 0.5
OC1=C([S-])[NH+]=CC1,26.0 ± 0.5

isomer,energy
CON1COC(C(C)=C=O)C1,0.0
CON1CO[C@H]2C(C)=C(O)[C@H]21,5.2 ± 0.8
CON1CO[C@H]2[C@@H]1[C@@]2(C)C=O,9.7 ± 0.8

isomer,energy
CC/C=C(\C)C(C)C(C)=O,0.0
CCC/C(C)=C(/C)C(C)=O,0.5 ± 0.4
CC/C=C(C)/C(C)=C(/C)O,7.8 ± 0.4
C=C(O)/C(C)=C(/C)CCC,11.9 ± 0.4

isomer,energy
C=C(C)C(=O)C(=C)C(=O)Cl,0.0
C#CC(O)(C(=C)C)C(=O)Cl,32.5 ± 0.7
C=C(C)C1(C(=O)Cl)OC1=C,33.5 ± 0.7
C#C[C@]1(O)C(=C)CO[C@H]1Cl,41.5 ± 0.7
C#C[C@]1(C(=C)C)O[C@]1(O)Cl,52.5 ± 0.7

isomer,energy
C=N/C(N)=C\C(=O)CO,0.0
NC1=NC/C1=C(/O)CO,11.0 ± 0.6
C=NC(N)=C=C(O)CO,30.1 ± 0.6
C=NC([NH3+])=C=C([O-])CO,53.4 ± 0.7

isomer,energy
CC#CC(=S)/C(C)=N\O,0.0
CC#C/C(S)=C(\C)N=O,8.5 ± 2.1
C=C=C=C1SC1(C)NO,26.8 ± 0.6
CC#CC([S-])C(C)=[N+]=O,41.6 ± 2.1

isomer,energy
CN1C[C@](C)(CCl)C[C@@H]1N,0.0
CN(C=N)CC(C)(C)CCl,4.7 ± 0.7
CNCC(C)(CCl)CC=N,14.4 ± 0.7
C=C(CCl)CN(C)C(C)N,21.4 ± 0.7